[1,3] hydrogen shift, calculated (electronic energies, gas phase; closed-shell steps only)

reaction energy in kcal/mol
- NC(=S)C#CC(=O)Cl → N=C(S)C#CC(=O)Cl: 11.5 ± 0.6
- C/C(N)=N\[SiH3] → CC(=N)N[SiH3]: -3.4 ± 0.4
- CCCC(N)/N=C/O → CCCC(N)NC=O: -11.4 ± 0.6
- N=C([O-])Cc1ccncc1 → N/C([O-])=C\c1ccncc1: -3.0 ± 0.7
- CN(C=O)CS(C)=O → [CH2-][S+](O)CN(C)C=O: 29.9 ± 0.6
- CN/N=C(\C)CS → C/[NH+]=N/C(C)C[S-]: 45.6 ± 2.1
- C=NC(=O)C(=C)C(C)=S → C=NC(=O)C(=C)C(=C)S: 3.7 ± 0.6
- C=C([O-])c1ccccc1 → [CH-]=C(O)c1ccccc1: 38.2 ± 0.4
- CCN(N)/C(C)=N\C → C=C(NC)N(N)CC: 3.4 ± 0.6
- CC(C)n1ccc(=O)cc1 → CC(C)N1C=C=C(O)C=C1: 40.7 ± 0.8
- CC(C)(C)n1ccc(=O)cc1 → CC(C)(C)N1C=C=C(O)C=C1: 41.0 ± 0.8
- O=c1ccn(B(O)O)cc1 → OB(O)N1C=C=C(O)C=C1: 44.0 ± 0.7
- CC[C@H](C)[Si@@](C)(/C=C/N)CCl → CC[C@H](C)[Si@](C)(CCl)CC=N: 0.8 ± 0.8
- O=CCN(C=O)CC=O → O=CCN(C=O)/C=C/O: 7.7 ± 0.6
- CC(=O)CN(C=O)CC(=O)O → C/C(O)=C\N(C=O)CC(=O)O: 12.8 ± 0.8
- CS(=O)(=O)n1ccc(=O)cc1 → C=S(=O)(O)n1ccc(=O)cc1: 49.1 ± 0.8
- CC(=O)OCN(C=O)CC=O → CC(=O)OCN(C=O)/C=C/O: 10.7 ± 0.8
- CC(=O)CCN(C=O)C[Si](C)(C)C → C=C(O)CCN(C=O)C[Si](C)(C)C: 11.1 ± 0.9
- CC(=O)CCN(C=O)CN → C=C(O)CCN(C=O)CN: 12.8 ± 0.7
- CC(=O)CN(C=O)CC=O → C=C(O)CN(C=O)CC=O: 13.1 ± 0.7
- CCCC(=O)C(=S)Cl → CC/C=C(\O)C(=S)Cl: 0.3 ± 0.6
- CC(=O)NCN(C=O)C[SiH3] → C=C([O-])[NH2+]CN(C=O)C[SiH3]: 43.5 ± 0.7
- CCC(F)/C(C)=N\O → CC[C@H](F)[C@H](C)N=O: 17.8 ± 0.6
- O=C1S[C@H]2COC=C[C@@H]12 → OC1=C2C=COCC2S1: 23.4 ± 0.6
- N#CCn1ccc(=O)cc1 → N#C/C=[N+]1\C=CC([O-])=CC1: 58.8 ± 2.2